Isomers, calculated energies in kcal/mol (gas phase, electronic energies; best shapes found; machine-learned potential)

isomer,energy
O=CC(=O)C(Cl)C=O,0.0
O=C1[C@@H](Cl)O[C@@H]2O[C@H]12,13.6 ± 0.6
O=C=COC(Cl)C=O,25.0 ± 0.6
O=C=CO[C@H]1O[C@@H]1Cl,41.5 ± 0.6
O=C[C@H]1O[C@H]2O[C@]21Cl,42.3 ± 0.6

isomer,energy
C[C@H]1[Si@@H](C)SCC1(C)C,0.0
CC([Si](C)=S)C(C)(C)C,8.0 ± 0.6
C=C(C)CS[SiH](C)CC,17.0 ± 0.6
C[SiH2]C(C)C(C)(C)C=S,44.0 ± 0.6

isomer,energy
OB(O)C[S-],0.0
[O-]B(O)CS,6.5 ± 0.4
O[B-](O)=CS,25.0 ± 0.3
[CH2-]SB(O)O,43.6 ± 0.3

isomer,energy
C[C@@]12C[C@@H](C[C@H]1N)[C@@H](O)O2,0.0
C[C@]12C[C@H](CO1)OC[C@H]2N,12.5 ± 0.7
C[C@]1([C@H](N)CO)CC=CO1,17.9 ± 0.7
C[C@H](/C=C\C=O)[C@H](N)CO,25.1 ± 0.7
C/C(=C\CC=O)C(N)CO,25.7 ± 0.7
C=C(CCC=O)C(N)CO,26.2 ± 0.7
C=C(C/C=C\O)C(N)CO,32.7 ± 0.7

isomer,energy
NC1=NC(BF)C=N1,0.0
N[C@]1(F)N=C[C@@H]2BN21,51.1 ± 0.6
BC1=NC(N)(F)N=C1,60.4 ± 0.6
Bc1cnc(F)n1N,61.3 ± 0.6
B/C(C=N)=N/C(=N)F,80.1 ± 0.6

isomer,energy
CC(=O)C1=CO[C@@H]2[C@H](N)N[C@H]12,0.0
CC(=O)C#COC(C=N)CN,37.2 ± 0.8
CC(=O)C#CO[C@H]1CN[C@H]1N,46.3 ± 0.8
N[C@@H]1NC[C@@H]1O/C=C1/CC1=O,54.1 ± 0.8

isomer,energy
CC(=O)C[S-],0.0
C/C(O)=C\[S-],11.1 ± 0.4
C/C([O-])=C/S,14.0 ± 0.4
C=C([O-])CS,16.3 ± 0.4
C[C@H]1O[C@H]1[S-],25.1 ± 0.3
CC1([S-])CO1,26.1 ± 0.3

isomer,energy
C/N=C(/CN)CCl,0.0
CN/C(=C/N)CCl,0.1 ± 0.5
CNC1(CCl)CN1,14.8 ± 0.5

isomer,energy
CC=C=C=NO,0.0
ON=C=C1CC1,8.1 ± 0.4
[O-]/[NH+]=C/C1=CC1,13.4 ± 0.4
ON[C]C1=CC1,42.8 ± 0.4

isomer,energy
CCC1CONC1=C=N,0.0
C[C@H]1C(N)=C2NOC[C@@H]21,7.0 ± 0.6
C[C@H]1C(=[NH2+])C(=N)[C@@H]1C[O-],14.1 ± 2.1
C[C@@H]1[C@H]2CON[C][C@@]12N,16.5 ± 0.7